Easiest reactions found, calculated (gas phase, no zero-point energy; reactants and products apart; closed-shell steps only)

product, barrier, reaction energy (kcal/mol)

# C[C@H]1[C@@H]([C@]2(C)CN2)N1S
CC1C(C2(C)CN2)[NH+]1[S-]	49.9 ± 0.6	9.6 ± 0.7  ([1,2] hydrogen shift)
C/N=C(\C)[C@@H]1[C@H](C)N1S	71.1 ± 0.6	-7.5 ± 0.6
# NN.O=C1C=CC(=O)C([SiH3])=C1
NN[C@H]1C(=O)C=CC(=O)[C@@H]1[SiH3]	35.7 ± 0.8	-16.3 ± 0.8  (addition)
NNC1CC(=O)C=C([SiH3])C1=O	40.8 ± 0.8	-18.8 ± 0.8  (addition)
NNC1C(=O)C=CC(O)=C1[SiH3]	56.0 ± 0.9	-12.5 ± 0.8  (addition)
# C#[N+][O-].O=C1C=CC(=O)C(S)=C1
O=C1C(S)=CC(=O)[C@H]2C=NO[C@@H]12	9.1 ± 0.8	-36.0 ± 0.8  ([3+2] cycloaddition)
O=C1C(S)=CC(=O)[C@H]2ON=C[C@@H]12	12.0 ± 0.8	-35.5 ± 0.9  ([3+2] cycloaddition)
O=C1C=CC2(OC=NO2)C(S)=C1	15.3 ± 0.9	-26.9 ± 0.9  ([3+2] cycloaddition)
O=C1C=CC(=O)C(/C=N\[O-])C1=[SH+]	18.2 ± 0.9	7.8 ± 2.2  (addition)
O=C1C=CC(=O)C(S/C=N\O)=C1	18.2 ± 0.9	-28.9 ± 0.8  (addition)
O=C1C=CC(=O)C([SH+]/C=N\[O-])=C1	22.9 ± 0.9	19.0 ± 0.9  (addition)
# O=CN(CO)[C@H]1CC[C@@H](O)C1
C=O.O=CN[C@H]1CC[C@@H](O)C1	57.4 ± 0.8	19.2 ± 0.8  (loss of formaldehyde)
C=O.O/C=N\[C@H]1CC[C@@H](O)C1	80.9 ± 0.8	33.1 ± 0.8  (loss of formaldehyde)
CCC(CC=O)N(C=O)CO	88.7 ± 0.8	8.8 ± 0.8
O=C=NCO.OC1CCCC1	92.0 ± 0.8	15.5 ± 0.8
# CC(C)(C)N[C@H](C(=O)O)[C@@H]1CO1
CC(C)(C)NC(CC=O)C(=O)O	61.4 ± 2.2	-24.4 ± 0.8
# CS/N=C(\C)N(C)S
CC1N=S(C)SN1C	64.0 ± 2.1	15.9 ± 0.6
C.C=C(N=S)N(C)S	78.9 ± 0.6	47.0 ± 2.1  (loss of methane)